Computed reactions, easiest found (gas phase, no zero-point energy; products apart; closed-shell steps only)

C=C(N)N1C=NCC1(C)Cl
1. C=C(N)n1cncc1C.Cl; Ea = 0.79 ± 0.03 eV, energy change 0.06 ± 0.03 eV  (loss of hydrogen chloride)
2. C=C(Cl)C/N=C\N=C(\C)N; Ea = 2.30 ± 0.03 eV, energy change 0.49 ± 0.03 eV
3. CC1(Cl)CN=CCC(N)=N1; Ea = 2.85 ± 0.03 eV, energy change -0.06 ± 0.03 eV  ([1,3] shift of a group)
4. C=C=N.CC1(Cl)CNC=N1; Ea = 2.88 ± 0.03 eV, energy change 1.34 ± 0.03 eV
5. C[C@]1(Cl)C=N[C@@H]2N1[C@@]2(C)N; Ea = 3.21 ± 0.03 eV, energy change 0.84 ± 0.03 eV

* * *

CC[C@H](N)[C@H](O)CN
1. CC/C(N)=C/CN.O; Ea = 3.37 ± 0.02 eV, energy change 0.43 ± 0.02 eV  (loss of water)
2. C=C(O)C(N)CC.N; Ea = 3.39 ± 0.02 eV, energy change 0.58 ± 0.02 eV  (loss of ammonia)
3. C/C=C/C(O)CN.N; Ea = 3.61 ± 0.02 eV, energy change 0.72 ± 0.02 eV  (loss of ammonia)
4. CCCN.NCC=O; Ea = 4.18 ± 0.02 eV, energy change 0.86 ± 0.02 eV
5. CCC(N)C=O.CN; Ea = 4.40 ± 0.02 eV, energy change 0.84 ± 0.02 eV  (loss of methylamine)

* * *

C#C[C@H](N)[C@H](O)CC
1. C=C=CN.CCC=O; Ea = 1.98 ± 0.02 eV, energy change 0.60 ± 0.02 eV
2. C#CC(N)/C=C/C.O; Ea = 3.30 ± 0.02 eV, energy change 0.71 ± 0.02 eV  (loss of water)
3. C=C1O[C@H](CC)[C@H]1N; Ea = 3.31 ± 0.03 eV, energy change -0.42 ± 0.02 eV
4. C#C.CCC(O)C=N; Ea = 3.41 ± 0.02 eV, energy change 0.89 ± 0.02 eV  (loss of acetylene)
5. C=C1N[C@@H]1[C@H](O)CC; Ea = 3.88 ± 0.03 eV, energy change 0.20 ± 0.02 eV

* * *

C=C=NOC(C)(CC)SS
1. CCC(C)(O)SSCC#N; Ea = 0.97 ± 0.03 eV, energy change -2.88 ± 0.03 eV
2. CCC(C)=O.N#CCSS; Ea = 1.01 ± 0.09 eV, energy change -2.34 ± 0.03 eV
3. C=C(CC)SS.C=CN=O; Ea = 2.47 ± 0.03 eV, energy change 0.78 ± 0.03 eV
4. C/C=C(/C)SS.C=CN=O; Ea = 2.50 ± 0.03 eV, energy change 0.70 ± 0.03 eV

* * *

C[SiH2][B-]1(CCOCl)C[NH2+]1
1. C[SiH2][B-]1(C2CO2)C[NH2+]1.Cl; Ea = 2.16 ± 0.03 eV, energy change -0.51 ± 0.03 eV  (loss of hydrogen chloride)

* * *

C/C(=C\S)C(C)C=N
1. C#N.C/C=C(\C)CS; Ea = 1.93 ± 0.03 eV, energy change 0.42 ± 0.02 eV  (loss of hydrogen cyanide)
2. C#N.C/C=C(/C)CS; Ea = 1.97 ± 0.03 eV, energy change 0.42 ± 0.02 eV  (loss of hydrogen cyanide)
3. C=C1[C@H](C)[C@@H](N)[C@H]1S; Ea = 2.68 ± 0.02 eV, energy change 0.36 ± 0.02 eV
4. C/C=C/N.CC#CS; Ea = 3.09 ± 0.02 eV, energy change 1.69 ± 0.02 eV
5. C[C@H]1C=N[C@]1(C)CS; Ea = 3.76 ± 0.02 eV, energy change 0.31 ± 0.02 eV
6. C[C@H]1[C@@H](C)C=N[C@@H]1S; Ea = 3.82 ± 0.02 eV, energy change -0.57 ± 0.02 eV
7. C#N.CC/C(C)=C/S; Ea = 4.42 ± 0.09 eV, energy change 0.39 ± 0.02 eV  (loss of hydrogen cyanide)

* * *

O=CO/C(=C/NS)CO
1. C=C(/C=N/S)OC=O.O; Ea = 1.63 ± 0.03 eV, energy change 0.25 ± 0.03 eV  (loss of water)
2. OC1OC/C(=C\NS)O1; Ea = 2.11 ± 0.03 eV, energy change 0.27 ± 0.03 eV
3. O=COC(/C=[NH+]/[S-])CO; Ea = 2.31 ± 0.03 eV, energy change 0.05 ± 0.03 eV  ([1,4] hydrogen shift)
4. O=C=O.OC/C=C\NS; Ea = 3.79 ± 0.03 eV, energy change -0.85 ± 0.03 eV  (loss of carbon dioxide)

* * *

CC=C=C(O)/C(C)=C\O
1. C/C=C/C(O)=C(/C)C=O; Ea = 0.57 ± 0.02 eV, energy change -1.10 ± 0.02 eV  ([1,5] hydrogen shift)